Computed reactions and their energies (electronic energies, gas phase; reactants and products apart; closed-shell steps only)

CSC(=N)SC
→ CSC1(N)CS1: reaction energy 7.2 ± 0.4 kcal/mol
→ CS.CSC#N: reaction energy 14.4 ± 0.4 kcal/mol  (loss of methanethiol)
→ CNC(=S)SC: reaction energy -8.1 ± 0.4 kcal/mol  ([1,3] shift of a group)
→ CSC.N=C=S: reaction energy 7.8 ± 0.4 kcal/mol


N#CC1CC1.NC1CN=CN1
→ N=C(C1CC1)N1C=NC(N)C1: reaction energy -11.9 ± 0.8 kcal/mol  (addition)
→ N=C(C1CC1)[C@H]1N=C[C@H](N)N1: reaction energy -2.7 ± 0.8 kcal/mol  (addition)
→ N[C@H]1C=N[C@@H](/N=C/C2CC2)N1: reaction energy 3.4 ± 0.8 kcal/mol  (addition)
→ N=C(C1CC1)N1C=NCC1N: reaction energy -14.2 ± 0.8 kcal/mol  (addition)


[O-]CC1CCC1
→ OCC1[CH-]CC1: reaction energy 22.2 ± 0.2 kcal/mol  ([1,4] hydrogen shift)
→ OC[C-]1CCC1: reaction energy 23.7 ± 0.2 kcal/mol  ([1,3] hydrogen shift)
→ [CH2-]CC1COC1: reaction energy 39.1 ± 2.0 kcal/mol  ([1,5] shift of a group)
→ [CH2-]C1CCOC1: reaction energy 18.6 ± 2.0 kcal/mol  ([1,4] shift of a group)
→ [CH-]1CCCOC1: reaction energy 17.2 ± 2.0 kcal/mol  ([1,3] shift of a group)


FC(F)(S)Cl.O=C=NC(O)Cl
→ O=C(NC(O)Cl)SC(F)(F)Cl: reaction energy -16.0 ± 0.8 kcal/mol  (addition)


C=CCC(C)(N=C)SC
→ C=CCC/N=C(/C)SC: reaction energy -6.4 ± 0.6 kcal/mol  ([3,3] sigmatropic shift)
→ C=CCC1(C)NCCS1: reaction energy -16.8 ± 0.6 kcal/mol
→ C/N=C(/C)SC.C=C=C: reaction energy 28.6 ± 0.6 kcal/mol
→ C=N[C@]1(C)C[C@@H](C)CS1: reaction energy -23.5 ± 0.6 kcal/mol


COc1ccc(C[O-])cc1
→ COc1c[c-]c(CO)cc1: reaction energy 13.3 ± 0.4 kcal/mol  ([1,4] hydrogen shift)
→ COc1ccc([CH-]O)cc1: reaction energy 17.1 ± 0.4 kcal/mol  ([1,2] hydrogen shift)
→ COc1[c-]cc(CO)cc1: reaction energy 15.4 ± 0.4 kcal/mol  ([1,5] hydrogen shift)
→ COC1=C/C=[C-]/CO/C=C\1: reaction energy 86.9 ± 0.4 kcal/mol  ([1,3] shift of a group)
→ C=C1C=CC([O-])(OC)C=C1: reaction energy 7.1 ± 0.4 kcal/mol  ([1,5] shift of a group)